Calculated reactions and barriers (electronic energies, gas phase; relative to separate molecules; ±1.1 kcal/mol)

Nc1ccc(C[C:1](Cl)=[O:2])cc1.OC([CH3:3])=[O:4] → Nc1ccc(C[C:1](Cl)([OH:2])[O:4]C(O)=[CH2:3])cc1 (addition): broken C3-H5; formed C1-O4, O2-H5; activation energy 43.2 kcal/mol   ΔE 23.9 kcal/mol

C[C:3](O)=[O:4].O=C(Cl)Cc1ccc([NH2:1])[cH:2]c1 → C[C:3](O)([CH:2]1C=C(CC(=O)Cl)C=CC1=[NH:1])[OH:4] (addition): broken N1-H5; formed C2-C3, H5-O4; activation energy 49.1 kcal/mol   ΔE 25.1 kcal/mol